Calculated reaction energies (electronic energies, gas phase; relative to separate molecules; products apart, ions in contact; closed-shell steps only; machine-learned potential, ±2 kJ/mol)

Reactions of CN.O.O=C(Cl)CF
  C[NH3+].O=C(O)CF.[Cl-]   energy change -139 kJ/mol

Reactions of O=C(Cl)CC1CCC1.O=CO
  O=COC(O)(Cl)CC1CCC1   energy change -1 kJ/mol
  O.O=C[C@H]1CC[C@H]1CC(=O)Cl   energy change 39 kJ/mol
  O=C(Cl)C[C@H]1CC[C@H]1OCO   energy change 40 kJ/mol

Reactions of C=CC1=NC(=N)CC1
  C=CC(=N)CCC#N   energy change 26 kJ/mol
  C=CC1=CCC(N)=N1   energy change 0 kJ/mol
  C=C/C(CC)=N/C#N   energy change 46 kJ/mol
  C=C=C1CCC(N)=N1   energy change 68 kJ/mol